Calculated relative energies of isomers, kcal/mol (gas phase, no zero-point energy; best shapes found; from a machine-learned potential, ±0.4 kcal/mol)

NC1CCCS1  0.0
NC1CCSC1  1.3
CCCSC=N  11.4
N=CCCCS  14.5
C=CCC(N)S  19.7